Hydrogen shift: 10 computed examples (gas phase, electronic energies; closed-shell steps only)

(barrier, reaction energy; kcal/mol)
- C[C@@H]1C[C@@H]2C=C1OC2 → C[C@@H]1C[C@H]2[CH-][O+]=C1C2: 29.9 ± 2.0, -13.0 ± 2.0
- CSC1=C(CN)C(C)NN1 → CSC1=[NH+][N-][C@@H](C)[C@H]1CN: 54.7 ± 0.7, 13.2 ± 0.7
- CC1=NN(CCO)C(C)C1 → CC1=CC(C)[NH+](CCO)[N-]1: 56.8 ± 0.8, 34.0 ± 0.7
- S[C@@H]1BN2[SiH2]NO[C@H]2C1 → SC1[BH2-][N+]2=C(C1)ON[SiH2]2: 58.0 ± 0.6, 15.4 ± 0.6
- CN1CCC=C1Br → C[N+]1=CCC[C-]1Br: 60.6 ± 0.5, 26.9 ± 0.5
- C=C1C=C(C)SC1 → C=C1[CH-][S+]=C(C)C1: 70.6 ± 0.6, 36.6 ± 0.5
- O[C@@H](Cl)C[C@H]1CCNN1 → OC(Cl)C[C-]1CC[NH2+]N1: 79.0 ± 0.6, 70.6 ± 0.6
- C=C(Cl)C1CON1C → C=C(Cl)[C-]1C[OH+]N1C: 82.2 ± 0.6, 79.2 ± 0.6
- CCC1=CCCC(F)N1 → CCC1=CC[CH-]C(F)[NH2+]1: 85.0 ± 0.6, 80.5 ± 0.6
- C=C/C=C1\NCCC1F → C=C[CH-]C1=C(F)CC[NH2+]1: 87.8 ± 0.6, 58.4 ± 0.7